Calculated reaction path (electronic energies, gas phase; ±0.6 kcal/mol)

NC1N=C(C=O)N=C1Cl → NC1=NC(C=O)=NC1Cl ([1,5] hydrogen shift)

Start (Å)
N -2.016 0.250 0.950
C -0.589 0.378 0.887
N 0.158 -0.830 0.511
C 0.875 -0.470 -0.488
C 1.818 -1.366 -1.229
O 1.998 -2.519 -0.933
N 0.756 0.882 -0.949
C -0.115 1.370 -0.156
Cl -0.668 2.971 -0.216
H -2.369 -0.156 0.093
H -2.273 -0.369 1.707
H -0.215 0.697 1.865
H 2.333 -0.883 -2.073

Saddle point (Å), 24.9 kcal/mol above the start
N -1.210 1.823 0.661
C -0.559 0.677 0.237
N 0.636 0.639 -0.429
C 0.937 -0.658 -0.447
C 2.153 -1.211 -1.104
O 2.936 -0.545 -1.731
N 0.074 -1.516 0.144
C -0.890 -0.700 0.582
Cl -2.237 -1.198 1.503
H -0.752 2.653 0.320
H -1.355 1.856 1.657
H -1.329 -0.007 -0.537
H 2.277 -2.295 -0.960

Product (Å), -13.8 kcal/mol from the start
N -1.149 1.877 0.486
C -0.460 0.768 0.183
N 0.747 0.727 -0.282
C 0.969 -0.651 -0.442
C 2.265 -1.175 -0.961
O 3.169 -0.467 -1.325
N 0.033 -1.484 -0.126
C -1.059 -0.623 0.273
Cl -1.659 -0.978 1.905
H -0.649 2.748 0.493
H -1.952 1.793 1.082
H -1.897 -0.746 -0.411
H 2.320 -2.273 -0.982

Changing bonds at start, saddle and product (Å; atoms numbered as listed): C2–H12 1.09, 1.29, 2.17; C8–H12 2.13, 1.39, 1.09